Computed reactions, easiest found (gas phase, electronic energies; reactants and products apart; from a machine-learned potential)

From B/C=C(\N)O.NC(=O)B1NO1
- N=C(O)C1[BH2-][NH+]1B(O)C(N)=O: Ea = 14.3 ± 2.1 kcal/mol   reaction energy -98.8 ± 0.8 kcal/mol
- B/C=C(\N)O[B-]1(C(N)=[OH+])NO1: Ea = 27.4 ± 0.8 kcal/mol   reaction energy -35.1 ± 0.8 kcal/mol

From C=COCC1(C)CN1
- C=COC/C(C)=[NH+]\[CH2-]: Ea = 50.9 ± 0.6 kcal/mol   reaction energy 23.1 ± 0.6 kcal/mol  (ring opening)
- C[C@H]1OC[C@]2(C)CN12: Ea = 57.2 ± 0.6 kcal/mol   reaction energy -19.6 ± 0.6 kcal/mol
- C=COCC(=C)CN: Ea = 68.7 ± 0.6 kcal/mol   reaction energy -6.6 ± 0.6 kcal/mol
- C=COC/C(C)=N\C: Ea = 69.3 ± 0.6 kcal/mol   reaction energy -6.7 ± 0.6 kcal/mol

From CC(C)(N)N1C=N1
- C1=NN1.CC(C)=N: Ea = 33.0 ± 0.6 kcal/mol   reaction energy 18.7 ± 0.5 kcal/mol
- C1=NN1.C=C(C)N: Ea = 41.8 ± 0.6 kcal/mol   reaction energy 22.5 ± 0.5 kcal/mol

From CSC(C)(O)C[SiH3]
- C=C(C)SC.O[SiH3]: Ea = 41.7 ± 0.5 kcal/mol   reaction energy -6.3 ± 0.5 kcal/mol
- CC(=O)C[SiH3].CS: Ea = 45.5 ± 0.5 kcal/mol   reaction energy 9.9 ± 0.5 kcal/mol  (loss of methanethiol)
- C=C(C[SiH3])SC.O: Ea = 66.5 ± 0.5 kcal/mol   reaction energy 14.7 ± 0.5 kcal/mol  (loss of water)
- CSC(C)=O.C[SiH3]: Ea = 80.9 ± 0.5 kcal/mol   reaction energy 1.4 ± 0.5 kcal/mol
- C.CSC(=O)C[SiH3]: Ea = 87.1 ± 0.5 kcal/mol   reaction energy -0.1 ± 0.5 kcal/mol  (loss of methane)

From CCNCC(=C=N)N1CC1
- C=C/N=C(\C=N)CNCC: Ea = 36.4 ± 2.1 kcal/mol   reaction energy -27.8 ± 0.7 kcal/mol
- CC/N=C(\C#N)CNCC: Ea = 43.1 ± 2.1 kcal/mol   reaction energy -45.6 ± 0.7 kcal/mol
- CCN/C=C(/[C-]=N)[NH+]1CC1: Ea = 74.1 ± 0.7 kcal/mol   reaction energy 56.5 ± 0.7 kcal/mol  ([1,3] hydrogen shift)
- C.C=NCC(=C=N)N1CC1: Ea = 89.0 ± 2.1 kcal/mol   reaction energy 16.7 ± 0.7 kcal/mol  (loss of methane)

From CCC(O)N(C)CC(C)=O
- CC[C@H]1O[C@](C)(O)CN1C: Ea = 39.2 ± 0.7 kcal/mol   reaction energy -4.5 ± 0.7 kcal/mol
- C.CCC1OC(=O)CN1C: Ea = 72.3 ± 0.7 kcal/mol   reaction energy -4.7 ± 0.7 kcal/mol  (loss of methane)